Lowest calculated barriers found (gas phase, electronic energies; reactants and products apart; from a machine-learned potential, ±3 kJ/mol)

reactant: CCC1=C(O)OC[C@@H](C)[C@H]1F
product: CCC1=C[C@H](C)CO[C@]1(O)F
barrier: 182 kJ/mol
reaction energy: -29 kJ/mol

reactant: CCC1=C(O)OC[C@@H](C)[C@H]1F
product: CCC(=C=O)[C@H](F)[C@H](C)CO
barrier: 204 kJ/mol
reaction energy: 67 kJ/mol

reactant: CCC1=C(O)OC[C@@H](C)[C@H]1F
product: C=CC.CC/C(=C/F)C(=O)O
barrier: 243 kJ/mol
reaction energy: 82 kJ/mol

reactant: CCC1=C(O)OC[C@@H](C)[C@H]1F
product: C.C=C1C(=O)OC[C@@H](C)[C@H]1F
barrier: 259 kJ/mol
reaction energy: 25 kJ/mol

reactant: CCC1=C(O)OC[C@@H](C)[C@H]1F
product: C=C(C)C(F)C(CC)=C(O)O
barrier: 343 kJ/mol
reaction energy: 63 kJ/mol

* * *

reactant: C[NH+]1[BH2-]C1.O/N=C(\Cl)N=S
product: C[NH+]1C[BH2-]/S1=N/C(Cl)=N/O
barrier: 32 kJ/mol
reaction energy: -65 kJ/mol

reactant: C[NH+]1[BH2-]C1.O/N=C(\Cl)N=S
product: ON/C(Cl)=N\SC[NH+]1[BH2-]C1
barrier: 142 kJ/mol
reaction energy: -136 kJ/mol

* * *

reactant: C=C(CN)N=C=C(C)C
product: C=C1C[NH2+]C(=C(C)C)[N-]1
barrier: 70 kJ/mol
reaction energy: 49 kJ/mol

reactant: C=C(CN)N=C=C(C)C
product: C=C=CN.CC(C)C#N
barrier: 219 kJ/mol
reaction energy: 24 kJ/mol

reactant: C=C(CN)N=C=C(C)C
product: CC(C)=C=N/C(C)=C\N
barrier: 321 kJ/mol
reaction energy: -40 kJ/mol

* * *

reactant: CN/C(O)=C1/CC1N
product: CNC(=O)/C(C)=C\N
barrier: 101 kJ/mol
reaction energy: -223 kJ/mol